Computed activation energies (electronic energies, gas phase; relative to separate molecules; closed-shell steps only)

reaction, barrier (kcal/mol)
C=C(C[SiH3])[SiH](C)O >> C=C1C[SiH2]O[SiH]1C.[H][H]  44 ± 1
C=C(C[SiH3])[SiH](C)O >> C[Si@H]1O[C@]1(C)C[SiH3]  64 ± 1
C=C(C[SiH3])[SiH](C)O >> C=CC[SiH3].C[SiH]=O  64 ± 1
C=C(C[SiH3])[SiH](C)O >> C[Si@H]1O[C@@]1(C)C[SiH3]  64 ± 1
C=C(C[SiH3])[SiH](C)O >> C=C(C)[SiH](C)O[SiH3]  66 ± 1
C=C(C[SiH3])[SiH](C)O >> C.C=C(C[SiH3])[SiH]=O  67 ± 1
C=C(C[SiH3])[SiH](C)O >> C[Si@]1(O)C[C@H]1C[SiH3]  70 ± 1
C=C(C[SiH3])[SiH](C)O >> C=CC[SiH3].C[Si-]=[OH+]  78 ± 2
CCC(F)Br >> Br.C/C=C\F  55 ± 1
CCC(F)Br >> Br.C/C=C/F  55 ± 1
CCC(F)Br >> C/C=C\Br.F  67 ± 1
CCC(F)Br >> C/C=C/Br.F  67 ± 1
CCC(F)Br >> CC(Br)CF  73 ± 1
CCC(F)Br >> CC(F)CBr  77 ± 1
CCC(F)Br >> C=CBr.CF  112 ± 1
O=S(=O)(O)OC1CCCO1 >> O=S(=O)([O-])[OH+]C1CCCO1  39 ± 1
O=S(=O)(O)OC1CCCO1 >> O=S1(O)(O)OC2CC1CO2  91 ± 1
C=C1C2=NPC1N(C)O2 >> C=C(/C=N/C)C(=O)N=P  8 ± 2
C=C1C2=NPC1N(C)O2 >> C=C1C=[PH]=[N+]=C1O[N-]C  19 ± 1
C=C1C2=NPC1N(C)O2 >> C=C(C#N)C1PON1C  19 ± 1
C=NC#CNN.N/C(O)=N/CO >> C=N[C]C(NN)N/C(O)=N/CO  35 ± 1
C=NC#CNN.N/C(O)=N/CO >> CN=C=C(NN)N/C(O)=N/CO  47 ± 1
N#CCCCC(Br)C(N)=O >> N#CCCCC(Br)C(=N)O  50 ± 1
N#CCCCC(Br)C(N)=O >> N[C@]1(O)N=C=CCC[C@H]1Br  64 ± 1
N#CCCCC(Br)C(N)=O >> N=C1CCCC(Br)=C(N)O1  74 ± 1
N#CCCCC(Br)C(N)=O >> N#CCCCC(N)C(=O)Br  78 ± 1
N#CCCCC(Br)C(N)=O >> N#CCCCCBr.N=C=O  87 ± 1
N#CCCCC(Br)C(N)=O >> N=C1CCCC1(Br)C(N)=O  87 ± 1
N#CCCCC(Br)C(N)=O >> N=C=CCCC(Br)C(N)=O  95 ± 1
C=C1CN=NC(O)C1=O >> C=C(CN=N)C(=O)C=O  47 ± 1
C=C1CN=NC(O)C1=O >> C=C1C=NN=C(O)C1=O.[H][H]  50 ± 1
C=C1CN=NC(O)C1=O >> CC(=C=O)C/N=N\C=O  53 ± 1
C=C1CN=NC(O)C1=O >> C=C1C=NN=CC1=O.O  56 ± 1
C=C1CN=NC(O)C1=O >> O=C=C1CN(/N=C/O)C1  66 ± 1
C[Si]1(C)CC1.O=NSC1CN1 >> CC[Si](C)(C)C1(SN=O)CN1  48 ± 1